Calculated reactions, lowest barriers found (electronic energies, gas phase; reactants and products apart; closed-shell steps only)

reaction, barrier, reaction energy (kJ/mol)
CC/C(=N\SC)ON(C)C>>C.C/C=C(\N=S)ON(C)C  348 ± 3  159 ± 9
CCONC(C(C)=N)N(C)C>>CC(=N)C(=N)N(C)C.CCO  260 ± 3  -126 ± 3
CCONC(C(C)=N)N(C)C>>CCON/C(=C(\C)N)N(C)C  292 ± 3  0 ± 3
CCONC(C(C)=N)N(C)C>>C.CCONC(C#N)N(C)C  423 ± 3  20 ± 3
C[C@H]1C[C@]1(C)[C@@H](F)Cl>>C[C@H]1C[C@@H](F)[C@]1(C)Cl  243 ± 2  -27 ± 2
C[C@H]1C[C@]1(C)[C@@H](F)Cl>>C/C(=C/F)C(C)CCl  260 ± 2  -16 ± 2
C[C@H]1C[C@]1(C)[C@@H](F)Cl>>C/C(=C/Cl)CC(C)F  304 ± 2  -34 ± 2
C[C@H]1C[C@]1(C)[C@@H](F)Cl>>C=C(CCC)C(F)Cl  318 ± 9  -10 ± 2
C[C@H]1C[C@]1(C)[C@@H](F)Cl>>C/C(=C(/F)Cl)C(C)C  333 ± 9  -12 ± 2
C[C@H]1C[C@]1(C)[C@@H](F)Cl>>C=CC(C)(C)C(F)Cl  339 ± 9  -17 ± 2
CC#CC(N)=O>>CC#CC(=N)O  192 ± 2  45 ± 2
CC#CC(N)=O>>CC(N)=C=C=O  271 ± 2  19 ± 2
CC#CC(N)=O>>C=C=C=C=O.N  300 ± 2  176 ± 2
CC#CC(N)=O>>C#CC.N=C=O  303 ± 2  65 ± 2
CC#CC(N)=O>>NC(=O)C1=CC1  320 ± 2  89 ± 2
CC#CC(N)=O>>C/C=C1\OC1=N  322 ± 2  138 ± 2
[BH3-]OC(=[OH+])C[N+](=O)[O-]>>[BH3-]O/C(O)=C\[N+](=O)O  230 ± 2  22 ± 2
C=C=C(CS)OCC>>C=CC1(OCC)CS1  136 ± 2  -62 ± 2
C=C=C(CS)OCC>>C=C[C-](CS)/[O+]=C/C  182 ± 2  118 ± 9
C=C=C(CS)OCC>>C=C.C=CC(=O)CS  194 ± 2  -23 ± 2
C=C=C(CS)OCC>>CC#CCS.CC=O  209 ± 2  23 ± 2
C=C=C(CS)OCC>>CCOC1=C(C)SC1  277 ± 3  -65 ± 2
CCCCC(C)/C(=C/N)OC>>CCCCC(C)/C([O-])=C/[NH2+]C  217 ± 9  35 ± 3
CCC1N=C1P.CCCOBr>>CCCO[PH2](Br)C1=NC1CC  65 ± 4  -195 ± 4